Calculated reactions, lowest barriers found (electronic energies, gas phase; relative to separate molecules; products apart, ions in contact; closed-shell steps only; ±0.5 kcal/mol)

From C=C=C=NC(Br)C(=C)C

| product | barrier (kcal/mol) | reaction energy (kcal/mol) | kind |
|---|---|---|---|
| C=C(C#N)C/C(C)=C/Br | 19.0 | -45.3 | [3,3] sigmatropic shift |
| C=C(C#N)C/C(C)=C\Br | 19.4 | -45.7 | [3,3] sigmatropic shift |
| C[C@@]12CCC#CN1[C@H]2Br | 46.4 | +33.0 |  |
| C=CC#[N+][C-](Br)C(=C)C | 49.6 | +0.6 | [1,4] hydrogen shift |
| C=C1C[C@@]2(C)C1=N[C@H]2Br | 53.9 | +13.5 |  |
| C#CC.C=C=C/N=C/Br | 69.5 | +29.6 |  |

---

From B1CC=C=CN1.N#CC1=C(F)N1

| product | barrier (kcal/mol) | reaction energy (kcal/mol) | kind |
|---|---|---|---|
| N#C[C@@]1([C@@H]2C=CNBC2)N=C1F | -6.6 | -104.0 | addition |
| N=C(C1=C(F)N1)C1C#CCBN1 | 38.8 | -10.0 | addition |

---

From CCSCN(C)O

| product | barrier (kcal/mol) | reaction energy (kcal/mol) | kind |
|---|---|---|---|
| CCS/C=N/C.O | 61.3 | -25.9 | loss of water |
| C=NCSCC.O | 62.2 | -20.0 | loss of water |

---

From CC(Br)C1COC1

| product | barrier (kcal/mol) | reaction energy (kcal/mol) | kind |
|---|---|---|---|
| Br.C=CC1COC1 | 55.0 | +23.9 | loss of hydrogen bromide |
| Br.CC=C1COC1 | 56.7 | +23.6 | loss of hydrogen bromide |
| C[C@@H]1COC[C@H]1Br | 57.5 | -17.8 |  |
| C=CC(C)Br.C=O | 68.5 | +10.0 | retro-[2+2] cycloaddition |
| BrCCC1COC1 | 72.5 | +2.8 |  |
| CC=C1C[OH+]C1.[Br-] | 82.8 | +56.0 | loss of bromide |
| C=C(CO)C(C)Br | 89.2 | -10.1 |  |